Computed reactions and their energies (electronic energies, gas phase; reactants and products apart; closed-shell steps only)

Start: CC[C@@]1([C@@H](N)O)N=CC=CO1

| product | reaction energy (kcal/mol) | kind |
|---|---|---|
| CC/C(=N/C=C\C=O)C(N)O | 8.3 ± 0.8 | ring opening |
| CC[C@@]12N[C@@H](C=CO1)O[C@@H]2N | -0.6 ± 0.8 |  |
| CC[C@]12N=CC[C@H](O[C@@H]1N)O2 | -9.5 ± 0.8 |  |
| CCC1=NC=C[C@H]([C@@H](N)O)O1 | -4.3 ± 0.8 | [1,5] shift of a group |
| C/C=C(/N/C=C\C=O)C(N)O | 7.3 ± 0.8 |  |


Start: CN1[C@@H]2CC[C@@]1(NC(N)=O)C2

| product | reaction energy (kcal/mol) | kind |
|---|---|---|
| CN1[C@@H]2CC[C@@]1(/N=C(\N)O)C2 | 15.2 ± 0.8 | [1,3] hydrogen shift |
| CN1[C@@H]2CC[C@@]1(NC(=N)O)C2 | 16.6 ± 0.8 | [1,3] hydrogen shift |
| CNC1CC/C(=N/C(N)=O)C1 | -14.0 ± 0.8 |  |
| C[NH+]1C2CCC1(/N=C(/N)[O-])C2 | 24.3 ± 0.8 | [1,3] hydrogen shift |
| C=CCC/C(=N/C)NC(N)=O | -4.4 ± 0.8 |  |
| CN1[C@@H]2CC[C@@]1(N=C=O)C2.N | 21.7 ± 0.8 | loss of ammonia |


Start: CO[C@@H]1[C@H](N)[C@@H](O)CN1C

| product | reaction energy (kcal/mol) | kind |
|---|---|---|
| CN(C)C[C@H](O)[C@@H](N)C=O | 0.9 ± 0.7 |  |
| CO[C@H]([C@H](N)C=O)N(C)C | 11.1 ± 0.7 |  |


Start: CC=C=CNN.NC(=O)NO

| product | reaction energy (kcal/mol) | kind |
|---|---|---|
| C/C=C\C=N\N.[NH3+]/C([O-])=N/O | 7.5 ± 0.8 |  |
| C/C=C(/CNN)O/C(N)=N\O | -10.8 ± 0.8 | addition |
| CC/C(=C\NN)NC(=O)NO | -27.3 ± 0.8 | addition |


Start: C=C(CC)N1CC1

| product | reaction energy (kcal/mol) | kind |
|---|---|---|
| CCC1=NCCC1 | -37.5 ± 0.5 | [1,3] shift of a group |
| C=C/N=C(\C)CC | -19.6 ± 0.5 |  |
| C=C(CC)/N=C/C | -20.1 ± 0.5 |  |
| C=CNC(=C)CC | -16.4 ± 0.5 |  |
| C=C([CH-]C)[NH+]1CC1 | 59.6 ± 0.5 | [1,3] hydrogen shift |


Start: COC#CC1(OC)CO1

| product | reaction energy (kcal/mol) | kind |
|---|---|---|
| COC1=C=C(OC)OC1 | -22.1 ± 0.4 | [1,3] shift of a group |
| C=O.COC=C=C1CO1 | 13.7 ± 0.4 | loss of formaldehyde |